Calculated reaction path (electronic energies, gas phase; ±0.7 kcal/mol)

CCC#CSC(=O)C#CCl → CCC(=C=S)C(Cl)=C=C=O ([3,3] sigmatropic shift)

Start (Å)
C 0.23 2.91 -0.44
C -0.43 1.66 0.15
C 0.26 0.44 -0.25
C 0.85 -0.57 -0.59
S 1.72 -1.91 -1.10
C 0.87 -3.28 -0.32
O 1.29 -4.39 -0.52
C -0.27 -2.97 0.50
C -1.22 -2.69 1.18
Cl -2.51 -2.31 2.11
H 1.26 2.99 -0.11
H -0.30 3.80 -0.13
H 0.23 2.86 -1.53
H -0.44 1.73 1.24
H -1.47 1.60 -0.18

Saddle point (Å), 21 kcal/mol above the start
C -0.05 2.55 -0.20
C -0.67 1.27 0.37
C 0.10 0.10 -0.09
C 1.05 -0.38 -0.75
S 1.93 -1.63 -1.29
C 0.99 -3.21 -0.42
O 1.52 -4.23 -0.72
C -0.09 -2.77 0.34
C -0.66 -1.68 0.65
Cl -1.97 -1.23 1.59
H 0.98 2.66 0.13
H -0.62 3.42 0.14
H -0.06 2.53 -1.28
H -0.67 1.31 1.46
H -1.71 1.18 0.05

Product (Å), -23 kcal/mol from the start
C 0.17 2.29 -0.35
C -0.63 1.20 0.35
C -0.11 -0.20 0.10
C 0.95 -0.40 -0.68
S 2.18 -0.64 -1.58
C 0.55 -3.39 -0.07
O 1.27 -4.19 -0.53
C -0.33 -2.66 0.51
C -0.72 -1.39 0.67
Cl -2.10 -1.06 1.67
H 1.21 2.28 -0.02
H -0.25 3.26 -0.13
H 0.17 2.15 -1.43
H -0.64 1.37 1.43
H -1.67 1.24 0.03

Changing bonds at start, saddle and product (Å; atoms numbered as listed): S5-C6 1.79, 2.03, 3.53; C3-C9 3.75, 2.07, 1.45


N=C1O[C@H](CN)O[C@H]1N → N=C1NC[C@@H](O)O[C@H]1N

Start (Å)
N 0.12 0.32 -2.56
C 0.03 -0.07 -1.36
O -1.09 -0.48 -0.73
C -0.73 -0.94 0.58
C -1.28 0.04 1.61
N -0.80 1.39 1.33
O 0.65 -1.06 0.60
C 1.20 -0.20 -0.41
N 2.35 -0.79 -1.02
H -0.79 0.30 -3.02
H -1.18 -1.92 0.72
H -2.37 -0.06 1.62
H -0.90 -0.28 2.58
H -1.36 1.81 0.60
H -0.89 1.97 2.15
H 1.42 0.76 0.04
H 2.21 -0.91 -2.01
H 3.18 -0.24 -0.86

Saddle point (Å), 51 kcal/mol above the start
N 0.34 1.23 -1.74
C 0.14 0.58 -0.68
O -1.30 -1.20 -0.65
C -0.84 -1.33 0.58
C -1.18 -0.02 1.35
N -1.03 0.94 0.22
O 0.62 -1.40 0.64
C 1.18 -0.32 -0.05
N 2.10 -0.76 -1.07
H -0.41 1.88 -1.98
H -1.16 -2.22 1.15
H -2.20 0.03 1.70
H -0.48 0.23 2.14
H -1.81 0.70 -0.39
H -1.00 1.92 0.50
H 1.69 0.31 0.71
H 2.07 -0.14 -1.86
H 3.04 -0.82 -0.71

Product (Å), -1 kcal/mol from the start
N 0.82 1.71 -1.44
C 0.35 0.96 -0.53
O -2.06 -1.62 -0.16
C -0.98 -1.27 0.66
C -1.13 0.14 1.21
N -0.82 1.09 0.16
O 0.21 -1.41 -0.08
C 1.11 -0.29 -0.09
N 2.17 -0.58 -0.99
H 0.20 2.49 -1.64
H -0.98 -1.99 1.48
H -2.16 0.28 1.53
H -0.48 0.28 2.07
H -1.84 -1.31 -1.04
H -1.42 1.87 -0.02
H 1.47 -0.14 0.93
H 2.26 0.16 -1.67
H 3.05 -0.74 -0.52

Changing bonds at start, saddle and product (Å; atoms numbered as listed): C2-O3 1.35, 2.29, 3.55; N6-H14 1.01, 1.03, 2.87; C2-N6 3.18, 1.51, 1.36; O3-H14 2.66, 1.98, 0.96